Computed activation energies (gas phase, electronic energies; machine-learned potential)

From C=C(C=S)C(C)OC
- C/C=C(/C)C=S.C=O: barrier 182 ± 3 kJ/mol
- C=[O+]C(C)/C(C)=C\[S-]: barrier 207 ± 9 kJ/mol
- CC1OCC/C1=C\S: barrier 264 ± 9 kJ/mol
- C=CC(=C)C=S.CO: barrier 314 ± 2 kJ/mol